Calculated reactions, lowest barriers found (gas phase, no zero-point energy; products apart; closed-shell steps only; machine-learned potential)

# C=C1[C@@H](C)C(=N)NC[C@@]1(F)Br
  C=C1[C@@H](C)C(N)=NC[C@@]1(F)Br   barrier 43.2 ± 0.8 kcal/mol, energy change -2.8 ± 0.8 kcal/mol  ([1,3] hydrogen shift)
  Br.C=C1C(F)=CNC(=N)C1C   barrier 49.7 ± 0.8 kcal/mol, energy change 11.8 ± 0.8 kcal/mol  (loss of hydrogen bromide)
  C=C1C(Br)=CNC(=N)C1C.F   barrier 65.1 ± 0.8 kcal/mol, energy change 2.6 ± 0.8 kcal/mol  (loss of hydrogen fluoride)
  C=C([C@@H](C)C#N)[C@](F)(Br)CN   barrier 68.3 ± 0.8 kcal/mol, energy change 8.3 ± 0.8 kcal/mol
  C=C1C(C)=C([NH-])[NH2+]CC1(F)Br   barrier 71.3 ± 0.8 kcal/mol, energy change 35.0 ± 0.8 kcal/mol  (hydrogen shift)
  C=C([C@@H](C)C=N)[C@](F)(Br)C=N   barrier 88.5 ± 0.8 kcal/mol, energy change 25.7 ± 0.8 kcal/mol
  C=NC(=N)[C@H](C)C(=C)[C@H](F)Br   barrier 115.3 ± 0.8 kcal/mol, energy change 24.0 ± 0.8 kcal/mol

* * *

# NCC1(F)CO1
  NCCC(=O)F   barrier 56.0 ± 2.1 kcal/mol, energy change -35.4 ± 0.4 kcal/mol
  OCC1(F)CN1   barrier 60.0 ± 0.4 kcal/mol, energy change 2.5 ± 0.4 kcal/mol
  NCC(=O)CF   barrier 62.2 ± 0.4 kcal/mol, energy change -16.7 ± 0.4 kcal/mol
  NCC(F)C=O   barrier 63.1 ± 2.0 kcal/mol, energy change -13.3 ± 0.4 kcal/mol
  F.N/C=C1/CO1   barrier 68.3 ± 0.4 kcal/mol, energy change 27.1 ± 0.4 kcal/mol  (loss of hydrogen fluoride)
  N/C=C(\F)CO   barrier 68.5 ± 0.4 kcal/mol, energy change -8.3 ± 0.4 kcal/mol
  N/C=C(/F)CO   barrier 71.5 ± 0.4 kcal/mol, energy change -5.0 ± 0.4 kcal/mol